Calculated relative energies of isomers, kcal/mol (gas phase, no zero-point energy; best shapes found; ±0.6 kcal/mol)

| isomer | energy |
|---|---|
| CC1(C)OC(N)SC1=C=O | 0.0 |
| CC(C)(OC=N)C(=S)C=O | 3.8 |
| C=C(C)OC(N)SC#CO | 50.4 |

| isomer | energy |
|---|---|
| C/C=C1/CNCC1C | 0.0 |
| C=C(CC)C(C)C=N | 4.7 |
| C=NC/C(=C/C)CC | 12.8 |
| C=NCC(C)/C=C\C | 13.0 |
| C=NC/C(=C\C)CC | 13.6 |
| CC[C@]12CN1C[C@H]2C | 26.6 |